Computed reactant, transition state and product (electronic energies, gas phase; from a machine-learned potential, ±1.3 kJ/mol)

CC(C)[C@@H]1CC[C@@H]1O → CC(C)C1C=CC1.O (loss of water)

Start (Å)
C -0.785 -0.927 1.358
C 0.461 -0.602 2.210
C 1.077 0.084 0.972
C 0.101 -0.742 0.104
O 0.759 1.467 0.906
C -0.443 -0.236 -1.227
C 0.716 0.171 -2.134
C -1.460 0.895 -1.112
H -1.527 -0.137 1.440
H -1.266 -1.892 1.501
H 0.330 0.024 3.091
H 1.017 -1.498 2.482
H 2.144 -0.065 0.792
H 0.613 -1.691 -0.083
H 1.215 1.904 1.628
H -0.951 -1.087 -1.692
H 1.231 1.037 -1.719
H 1.439 -0.638 -2.240
H 0.357 0.435 -3.128
H -1.836 1.151 -2.104
H -1.011 1.782 -0.672
H -2.315 0.604 -0.503

Saddle point (Å), 306 kJ/mol above the start
C -0.728 -1.264 1.294
C 0.411 -0.626 2.097
C 1.154 -0.324 0.918
C 0.099 -0.926 0.012
O 0.828 1.569 1.083
C -0.500 -0.206 -1.194
C 0.620 0.307 -2.093
C -1.475 0.915 -0.850
H -1.695 -0.775 1.377
H -0.862 -2.336 1.436
H 0.342 0.751 1.945
H 0.803 -0.914 3.063
H 2.212 -0.222 0.719
H 0.561 -1.850 -0.355
H 1.618 1.990 1.443
H -1.059 -0.969 -1.745
H 1.178 1.091 -1.581
H 1.313 -0.492 -2.362
H 0.216 0.727 -3.014
H -1.880 1.337 -1.770
H -0.979 1.708 -0.296
H -2.314 0.550 -0.260

Product (Å), 52 kJ/mol from the start
C -0.670 -1.528 1.137
C 0.321 -0.724 1.949
C 1.088 -0.410 0.894
C 0.227 -1.176 -0.097
O 0.222 2.731 1.923
C -0.412 -0.414 -1.255
C 0.614 -0.181 -2.359
C -1.034 0.910 -0.829
H -1.682 -1.128 1.095
H -0.716 -2.590 1.375
H 0.210 1.784 1.754
H 0.393 -0.515 3.008
H 2.004 0.157 0.785
H 0.732 -2.061 -0.491
H 0.720 2.821 2.737
H -1.204 -1.057 -1.654
H 1.438 0.432 -1.989
H 1.029 -1.122 -2.720
H 0.168 0.341 -3.204
H -1.603 1.339 -1.654
H -0.267 1.633 -0.550
H -1.712 0.798 0.016

Bond lengths, start to saddle to product (Å; atoms in order): C2–H11 1.09, 1.39, 2.52; C3–O5 1.42, 1.93, 3.42; O5–H11 2.65, 1.28, 0.96